Loss of methanol: 12 computed examples (gas phase, no zero-point energy; products apart; closed-shell steps only)

(reaction energy, barrier; kcal/mol)
C=C(C)NC(O)OC | C=C(C)NC=O.CO | +3.2 ± 0.6 | 37.8 ± 0.6
C=N[C@@H](C)[C@@](C)(O)OC | C=NC(C)C(C)=O.CO | +13.6 ± 0.6 | 45.9 ± 0.6
C=C(PC)[C@@H](CC)[C@H](P)OC | C=C(PC)C(C=P)CC.CO | +13.7 ± 0.8 | 46.2 ± 0.8
C=CC(O)(OC)C(=O)CC | C=CC(=O)C(=O)CC.CO | +13.0 ± 0.4 | 46.6 ± 0.4
C=N[C@@H](C)[C@](C)(O)OC | C=NC(C)C(C)=O.CO | +12.5 ± 0.6 | 51.3 ± 0.6
COC(C(C)C)N1CCNC1 | CC(C)=CN1CCNC1.CO | +17.2 ± 0.8 | 55.6 ± 0.8
C=C(C)NC(O)OC | C=C(C)/N=C\O.CO | +14.8 ± 0.6 | 58.6 ± 0.6
CO[C@@H](C)[C@H]1C[C@@H]1OC | C=C[C@H]1C[C@@H]1OC.CO | +19.0 ± 0.4 | 69.8 ± 0.4
COC(C)(C=O)COS | C=C(C=O)COS.CO | +13.8 ± 0.6 | 70.9 ± 0.6
C/N=C(/CS)COC | C=NC(=C)CS.CO | +14.4 ± 0.6 | 71.9 ± 0.6
CCC(C)(O)CCOC | C=CC(C)(O)CC.CO | +18.8 ± 0.4 | 72.0 ± 0.4
C/C=C(\CO)C(C)(F)OC | C=C(F)/C(=C/C)CO.CO | +24.2 ± 0.7 | 73.9 ± 0.7